Calculated reactions, lowest barriers found (gas phase, electronic energies; relative to separate molecules)

product, barrier, reaction energy (kJ/mol)

From C=CC(=C)OC.NC1=CC1
COC1=CC[C@]2(N)C[C@@H]2C1	78 ± 3	-276 ± 3
C=C(OC)[C@H](C)[C@H]1CC1=N	129 ± 3	-155 ± 3

---

From CO.COC1=CC1
COC1(OC)CC1	158 ± 1	-193 ± 1
COC1(CO)CC1	215 ± 8	-216 ± 1
CO[C@]1(C)C[C@H]1O	291 ± 2	-215 ± 1

---

From C=CC=C.CN(C)C1=CC1
CN(C)[C@]12CC=CC[C@H]1C2	64 ± 3	-272 ± 3
C/C=C\CCN(C)C1=CC1	206 ± 9	-93 ± 3

---

From CC(=O)OC1=CC1.NN
CC(O)(NN)OC1=CC1	132 ± 3	-24 ± 3